Computed reactions, easiest found (gas phase, no zero-point energy; products apart)

Reactions of C=C(/C(C)=C\Cl)C(C)C
* CC1=C(C(C)C)CC1Cl, activation energy 48.2 ± 0.7 kcal/mol; ΔE +0.4 ± 0.6 kcal/mol

Reactions of NC(=O)C(=O)C=O
* N=C1OC1(O)C=O, activation energy 48.2 ± 0.5 kcal/mol; ΔE +35.9 ± 0.5 kcal/mol
* N=C(O)C(=O)C=O, activation energy 49.3 ± 0.5 kcal/mol; ΔE +12.0 ± 0.5 kcal/mol
* NC(=C=O)OC=O, activation energy 56.5 ± 0.5 kcal/mol; ΔE +25.7 ± 0.5 kcal/mol
* O=C1NC(O)C1=O, activation energy 58.6 ± 0.5 kcal/mol; ΔE +9.8 ± 0.5 kcal/mol
* NC(=O)[C]O.[C-]#[O+], activation energy 61.5 ± 0.5 kcal/mol; ΔE +42.6 ± 0.5 kcal/mol
* N=C1OC(O)C1=O, activation energy 64.3 ± 0.5 kcal/mol; ΔE +23.2 ± 0.5 kcal/mol
* NC(=O)OC=C=O, activation energy 73.5 ± 2.1 kcal/mol; ΔE +6.6 ± 0.5 kcal/mol